Computed reactions and their energies (gas phase, electronic energies; machine-learned potential, ±4 kJ/mol)

OC/C=C\C=N/c1ccccc1
  OC/C=C\[C@H]1N=C2C=CC=C[C@H]21   ΔE = 166 kJ/mol
  OC[C@H]1[C@H]2N=C3C=CC=C[C@@H]3[C@@H]12   ΔE = 80 kJ/mol
  OC/C=C\[C]Nc1ccccc1   ΔE = 143 kJ/mol